Retro-[2+2] cycloaddition, calculated barrier (electronic energies, gas phase; closed-shell steps only; from a machine-learned potential)

barrier in kJ/mol
- OC12OC(=S)N1SS2 → O=C=S.OC1=NSS1: 73 ± 3
- C[C@]1(F)C[C@@](N)(Cl)O1 → C=C(N)Cl.CC(=O)F: 152 ± 2
- CON1COC1C(C)=S → C=NOC.CC(=S)C=O: 191 ± 3
- C[C@]1(F)C[C@@](N)(Cl)O1 → C=C(C)F.NC(=O)Cl: 213 ± 2
- C[C@]1(F)C[C@@H](O)S1 → C=CO.CC(F)=S: 219 ± 2
- NCO[C@H]1C(=O)C[C@@H]1Cl → C=CCl.NCOC=C=O: 226 ± 3
- NCO[C@H]1C(=O)C[C@@H]1Cl → C=C=O.NCO/C=C/Cl: 245 ± 3
- C[C@]1(F)C[C@@H](O)S1 → C=C(C)F.OC=S: 253 ± 9
- C=NCC1(CF)CCO1 → C=NCC(=C)CF.C=O: 260 ± 3
- C=NCC1(CF)CCO1 → C=C.C=NCC(=O)CF: 272 ± 3
- O[C@H]1CO[C@@H]1CCl → C=CO.O=CCCl: 275 ± 2
- SC=C1COC1 → C=C=CS.C=O: 343 ± 2